Computed reactions and barriers (electronic energies, gas phase; products apart; closed-shell steps only; ±0.5 kcal/mol)

C=C(C)[C:1]1([SH:2])C(=C)C[BH:4]C[CH2:3]1 → C=C(C)[C:1]1=[S+:2][BH-:4](C[CH3:3])CC1=C (rearrangement): broken C1–C3, S2–H5; formed S2–B4, C3–H5; activation energy 76 kcal/mol; energy change -4 kcal/mol

* * *

CC1=C(Cl)[O:1][CH:2]1C → C/C(C(Cl)=[O:1])=[CH:2]\C (ring opening): broken O1–C2; activation energy 23 kcal/mol; energy change -32 kcal/mol

CC1=C(Cl)[O:1][CH:2]1C → C/C(C(Cl)=[O:1])=[CH:2]/C (ring opening): broken O1–C2; activation energy 28 kcal/mol; energy change -30 kcal/mol

C[C:1]1=[C:2](Cl)[O:3][CH:4]1C → C[C:1]#[C:2]Cl.C[CH:4]=[O:3] (retro-[2+2] cycloaddition): broken C1–C4, C2–O3; activation energy 81 kcal/mol; energy change 23 kcal/mol